Calculated reaction energies (gas phase, no zero-point energy; products apart; closed-shell steps only; from a machine-learned potential)

**C=C=C1NCCC1(C)CC**
- C=C[C-]1[NH+]=CCC1(C)CC: reaction energy +10 ± 1 kcal/mol  ([1,4] hydrogen shift)
- C=C[C@]12C[C@@]1(CC)CCN2: reaction energy -3 ± 1 kcal/mol
- C=C=C(N=C)C(C)(C)CC: reaction energy +14 ± 1 kcal/mol

* * *

**C=C1C/C(=C(/C)OC)O1**
- C=C1CC(=O)C1(C)OC: reaction energy -13 ± 1 kcal/mol  ([1,3] shift of a group)
- C=C=C/C([O-])=C(/C)[OH+]C: reaction energy +55 ± 1 kcal/mol

* * *

**CNC(C)(O)CC=S**
- C=CS.CNC(C)=O: reaction energy -2 ± 1 kcal/mol
- CC(=O)CC=S.CN: reaction energy +12 ± 1 kcal/mol  (loss of methylamine)
- CN/C(C)=C\C=S.O: reaction energy -3 ± 1 kcal/mol  (loss of water)
- C/N=C(/C)CC=S.O: reaction energy +13 ± 1 kcal/mol  (loss of water)
- CNC(C)(O)/C=C/S: reaction energy +3 ± 1 kcal/mol  ([1,3] hydrogen shift)

* * *

**C=C1CC[C@H](C)[C@](N)(OC)O1**
- COC(=N)C(C)CCC(C)=O: reaction energy -8 ± 1 kcal/mol
- C=C(O)CCC(C)C(=N)OC: reaction energy +5 ± 1 kcal/mol
- C=C1CCC(C)C(=N)O1.CO: reaction energy +15 ± 1 kcal/mol  (loss of methanol)
- CO[C@]1(N)O[C@@]2(C)CC[C@@H]1C2: reaction energy -11 ± 1 kcal/mol

* * *

**O=CCOCC(=C=S)CF**
- O=C/C=[O+]/C/C(=C/[S-])CF: reaction energy +31 ± 2 kcal/mol  ([1,5] hydrogen shift)
- OC1COC=C(CF)C1=S: reaction energy -28 ± 1 kcal/mol
- C=C(COCC=O)C(F)=S: reaction energy -11 ± 1 kcal/mol  ([1,3] shift of a group)
- F/C=C1\COCCOC1=S: reaction energy -14 ± 1 kcal/mol
- O/C=C/OCC(=C=S)CF: reaction energy +10 ± 1 kcal/mol  ([1,3] hydrogen shift)

* * *

**CS/C(C)=C(\N)Cl**
- CSC(C)=C=N.Cl: reaction energy +26 ± 1 kcal/mol  (loss of hydrogen chloride)
- C.CC(=S)C(=N)Cl: reaction energy +14 ± 1 kcal/mol  (loss of methane)
- C=C=C(N)Cl.CS: reaction energy +44 ± 1 kcal/mol  (loss of methanethiol)